Calculated start, saddle point and product (electronic energies, gas phase; ±2 kJ/mol)

CO/C(O)=C(/C)Br → CC(Br)=C=O.CO (loss of methanol)

Reactant (Å):
C -1.552 1.410 -0.861
O -1.509 0.044 -0.429
C -0.391 -0.259 0.271
O -0.479 -0.013 1.609
C 0.724 -0.768 -0.256
C 1.929 -1.179 0.517
Br 0.822 -0.964 -2.133
H -2.516 1.547 -1.336
H -1.457 2.085 -0.011
H -0.753 1.596 -1.578
H -1.415 -0.032 1.830
H 1.722 -1.104 1.582
H 2.779 -0.540 0.279
H 2.206 -2.204 0.277

Transition state (Å), 178 kJ/mol above it:
C -1.575 1.328 -0.830
O -1.582 0.018 -0.208
C -0.312 -0.364 0.493
O -0.717 -0.280 1.707
C 0.807 -0.689 -0.156
C 2.061 -1.063 0.562
Br 0.844 -0.783 -2.044
H -2.610 1.573 -1.039
H -1.130 2.046 -0.145
H -1.001 1.257 -1.744
H -1.803 0.046 0.917
H 1.897 -0.971 1.634
H 2.886 -0.412 0.275
H 2.346 -2.090 0.339

Product (Å), at 66 kJ/mol:
C -2.112 1.515 -1.123
O -2.230 0.219 -0.562
C 0.264 -0.601 1.107
O -0.571 -0.353 1.880
C 1.250 -0.888 0.288
C 2.629 -1.245 0.749
Br 0.893 -0.856 -1.564
H -3.069 1.881 -1.500
H -1.713 2.235 -0.406
H -1.417 1.434 -1.953
H -2.750 0.284 0.240
H 2.680 -1.214 1.837
H 3.359 -0.544 0.349
H 2.894 -2.249 0.419

Bond lengths, start to saddle to product (Å; atoms in order): O2-C3 1.35, 1.50, 3.11; O4-H11 0.96, 1.38, 2.80; O2-H11 2.26, 1.15, 0.96